Calculated reactions, lowest barriers found (gas phase, no zero-point energy; reactants and products apart; closed-shell steps only)

# CCC1(Br)C=CC1
1. C=C/C=C(/Br)CC; barrier 35.4 ± 0.5 kcal/mol, ΔE -8.7 ± 0.5 kcal/mol  (ring opening)
2. CCC1=CC(Br)C1; barrier 43.4 ± 0.6 kcal/mol, ΔE -1.3 ± 0.5 kcal/mol  ([1,3] shift of a group)
3. Br.C/C=C1\C=CC1; barrier 45.8 ± 0.5 kcal/mol, ΔE 21.0 ± 0.6 kcal/mol  (loss of hydrogen bromide)
4. Br.CCC1=CC=C1; barrier 59.3 ± 0.5 kcal/mol, ΔE 55.9 ± 0.5 kcal/mol  (loss of hydrogen bromide)
5. BrC1=CCC1.C=C; barrier 63.4 ± 0.5 kcal/mol, ΔE 28.8 ± 0.5 kcal/mol  (loss of ethylene)

* * *

# C=C(CC)C(CO)=C(C)C
1. C=O.CCC(C)=C=C(C)C; barrier 51.2 ± 0.4 kcal/mol, ΔE 26.9 ± 0.4 kcal/mol  (loss of formaldehyde)
2. CCC1(C)OCC1=C(C)C; barrier 61.5 ± 0.5 kcal/mol, ΔE 1.9 ± 0.4 kcal/mol
3. C=C(C)C(=C)C(=C)CC.O; barrier 65.4 ± 0.4 kcal/mol, ΔE 8.0 ± 0.4 kcal/mol  (loss of water)
4. CCC1COCC1=C(C)C; barrier 74.6 ± 0.4 kcal/mol, ΔE -10.2 ± 0.4 kcal/mol
5. C=C(CC)[C@@]1(CO)C[C@@H]1C; barrier 79.0 ± 2.1 kcal/mol, ΔE 6.9 ± 0.4 kcal/mol
6. C=C(C=C(C)C)CC.C=O; barrier 80.8 ± 0.4 kcal/mol, ΔE 17.7 ± 0.4 kcal/mol  (loss of formaldehyde)

* * *

# N=C(O)C1ON1CO
1. NC(=O)C1ON1CO; barrier 36.6 ± 0.6 kcal/mol, ΔE -13.6 ± 0.6 kcal/mol  ([1,3] hydrogen shift)
2. N=C(O)C(=O)NCO; barrier 40.9 ± 2.1 kcal/mol, ΔE -72.0 ± 0.6 kcal/mol
3. N=C(O)C(O)/N=C/O; barrier 45.0 ± 2.1 kcal/mol, ΔE -56.8 ± 0.6 kcal/mol
4. C=O.N=C(O)C1NO1; barrier 49.9 ± 0.6 kcal/mol, ΔE 19.6 ± 0.6 kcal/mol  (loss of formaldehyde)
5. N=C(O)C(O)/N=C\O; barrier 51.8 ± 0.6 kcal/mol, ΔE -56.9 ± 0.6 kcal/mol
6. N/C(O)=C\O/N=C/O; barrier 53.2 ± 0.6 kcal/mol, ΔE -4.1 ± 0.6 kcal/mol
7. OCN(O)C1N=C1O; barrier 70.2 ± 0.6 kcal/mol, ΔE 22.8 ± 0.6 kcal/mol

* * *

# CC(C)C(CF)CN(C)N
1. C=C(CN(C)N)C(C)C.F; barrier 61.9 ± 0.7 kcal/mol, ΔE 10.1 ± 0.7 kcal/mol  (loss of hydrogen fluoride)

* * *

# C[C@@H]1O[Si@]1(C)Cl.FC1=N[SiH2]1
1. C[C@@H]1O[Si@](C)(Cl)C(F)=N[SiH2]1; barrier 1.6 ± 0.7 kcal/mol, ΔE -85.6 ± 0.7 kcal/mol
2. C[C@@H]1O[Si@](C)(Cl)N=C(F)[SiH2]1; barrier 3.6 ± 0.7 kcal/mol, ΔE -89.4 ± 0.7 kcal/mol

* * *

# CCC1CCOC(=O)[SiH2]1
1. CCC1CCO[SiH2]1.[C-]#[O+]; barrier 24.4 ± 0.6 kcal/mol, ΔE -14.9 ± 0.6 kcal/mol  (loss of carbon monoxide)
2. CCC1CCOC(O)=[SiH]1; barrier 62.4 ± 0.6 kcal/mol, ΔE 35.2 ± 0.6 kcal/mol  ([1,3] hydrogen shift)
3. C=CC(CC)[SiH2]C(=O)O; barrier 65.8 ± 0.6 kcal/mol, ΔE 4.2 ± 0.6 kcal/mol
4. CCC(CCO)[SiH]=C=O; barrier 66.3 ± 0.7 kcal/mol, ΔE 34.6 ± 0.7 kcal/mol